Computed reactions, easiest found (gas phase, no zero-point energy; reactants and products apart; closed-shell steps only)

Reactant: C[C@@H]1NN[C@H](O)O1
Product: CC(O)NNC=O
Reaction energy: -0.32 ± 0.02 eV
Barrier: 1.63 ± 0.02 eV

Reactant: O=C(O)c1ccccn1.c1c[nH]cn1
Product: O=C(O)C1=N[C@@H]2C=C[C@H]1[C@@H]1N=CN[C@@H]12
Reaction energy: +0.68 ± 0.04 eV
Barrier: 1.81 ± 0.04 eV

Reactant: O=C(O)c1ccccn1.c1c[nH]cn1
Product: O=C(O)[C@@]12N=CC=C[C@@H]1[C@H]1C=N[C@@H]2N1
Reaction energy: +1.34 ± 0.04 eV
Barrier: 1.89 ± 0.04 eV

Reactant: O=C(O)c1ccccn1.c1c[nH]cn1
Product: O=C(O)[C@@H]1N=CC=C[C@H]1[C@H]1C=NC=N1
Reaction energy: +1.26 ± 0.04 eV
Barrier: 3.04 ± 0.04 eV

Reactant: C=C(C)c1ccccn1.C=CC(=C)C
Product: CC1=CCC(C)(c2ccccn2)CC1
Reaction energy: -1.82 ± 0.04 eV
Barrier: 1.05 ± 0.04 eV

Reactant: C=P.COc1ccccn1
Product: COC1=N[C@@H]2C=C[C@H]1PC2
Reaction energy: -0.75 ± 0.03 eV
Barrier: 0.58 ± 0.03 eV

Reactant: C=P.COc1ccccn1
Product: CO[C@@]12C=C[C@@H](C=N1)PC2
Reaction energy: -0.35 ± 0.03 eV
Barrier: 0.75 ± 0.03 eV

Reactant: C=P.COc1ccccn1
Product: COC1=CC2C=CN1CP2
Reaction energy: +0.58 ± 0.03 eV
Barrier: 1.39 ± 0.03 eV

Reactant: C=P.COc1ccccn1
Product: C=P[C@@H]1C=C[C@@H](OC)N=C1
Reaction energy: +0.58 ± 0.03 eV
Barrier: 1.90 ± 0.04 eV

Reactant: C=P.COc1ccccn1
Product: C=PC1C=NC(OC)=CC1
Reaction energy: +0.50 ± 0.03 eV
Barrier: 2.02 ± 0.03 eV

Reactant: C1=CCC=C1.O=C(O)Cc1ccccn1
Product: O=C(O)Cc1ccc(C2C=CCC2)cn1
Reaction energy: -0.83 ± 0.05 eV
Barrier: 2.16 ± 0.05 eV

Reactant: O=C=C1CCC=NC1
Product: C=CN1CC(=C)C1=O
Reaction energy: +0.18 ± 0.02 eV
Barrier: 2.44 ± 0.02 eV

Reactant: O=C=C1CCC=NC1
Product: O=CC1=CN=CCC1
Reaction energy: -0.39 ± 0.03 eV
Barrier: 2.86 ± 0.02 eV

Reactant: O=C=C1CCC=NC1
Product: C1=CN=CCC1.[C-]#[O+]
Reaction energy: -0.10 ± 0.03 eV
Barrier: 3.04 ± 0.02 eV

Reactant: O=C=C1CCC=NC1
Product: C=C=C=O.C=CN=C
Reaction energy: +2.62 ± 0.02 eV
Barrier: 3.14 ± 0.03 eV

Reactant: O=C=C1CCC=NC1
Product: O=C1[C@H]2CC=NC[C@@H]12
Reaction energy: +0.85 ± 0.03 eV
Barrier: 3.22 ± 0.03 eV

Reactant: O=C=C1CCC=NC1
Product: O[C]C1=CN=CCC1
Reaction energy: +1.76 ± 0.02 eV
Barrier: 3.37 ± 0.03 eV

Reactant: O=C=C1CCC=NC1
Product: [C-]#[N+]CC(=C=O)CC
Reaction energy: +0.76 ± 0.02 eV
Barrier: 3.76 ± 0.02 eV